Computed activation energies (gas phase, electronic energies; relative to separate molecules; ±0.6 kcal/mol)

reaction, barrier (kcal/mol)
CC(=O)CN.CS>>CSC(C)(O)CN,15.1
CC(=O)CN.CS>>CN.CSC(C)=O,58.4
CC(=O)CN.CS>>C.CSC(=O)CN,61.6
CC(=O)CN.CS>>CSOC(C)CN,89.6
CS.O=CCS>>CSC(O)CS,33.6
CS.O=CCS>>COC(S)CS,73.6
CC(=O)CCO.CS>>CSC(C)(O)CCO,41.1
CC(=O)CCO.CS>>CCO.CSC(C)=O,65.0
CC(=O)CCO.CS>>C.CSC(=O)CCO,66.5
CC(=O)CCO.CS>>CSCCC(C)=O.O,67.9
CC(=O)CCO.CS>>CC(O)(CS)CCO,81.3
CS.O=CCC1CC1>>CSC(O)CC1CC1,35.1
CS.O=CCC1CC1>>CC1CC1.CSC=O,66.7
CC(=O)C(F)F.CO>>COC(C)(O)C(F)F,30.1
CC(=O)C(F)F.CO>>C.COC(=O)C(F)F,66.3
CC(=O)C(F)F.CO>>CC(O)(CO)C(F)F,66.8
CC(=O)C(F)F.CO>>COC(C)=O.FCF,67.4
CC(=O)C1CC1.CO>>COC(C)(O)C1CC1,33.6
CC(=O)C1CC1.CO>>COCCCC(C)=O,62.7
CC(=O)C1CC1.CO>>C1CC1.COC(C)=O,64.3